Calculated relative energies of isomers, kcal/mol (electronic energies, gas phase; best shapes found)

isomer,energy
CC/N=C(\CN)OC(C)S,0.0
CC/[NH+]=C(\CN)OC(C)[S-],11.4 ± 0.7
CCN[C@]1(O[C@H](C)S)CN1,21.8 ± 0.7

isomer,energy
CB1CC=NC=N1,0.0
CC1=NBCC=N1,5.4 ± 0.5
C=CN=C=NBC,10.5 ± 0.5
CB1CCN=C=N1,11.8 ± 0.5
CBN=C1CC=N1,22.7 ± 0.5
CBC/C=N\C#N,26.7 ± 0.5
CB1CC=N[C]N1,28.0 ± 0.5
CB/C=C\N=C=N,32.2 ± 0.5

isomer,energy
CCC(=O)/C=C(\C)Cl,0.0
C=C(Cl)CC(=O)CC,3.6 ± 0.6
C=C(Cl)/C=C(\O)CC,9.2 ± 0.6
C/C(Cl)=C/C1(O)CC1,23.8 ± 0.6

isomer,energy
C#Cc1cn(C)c(C)n1,0.0
C#Cc1c[n+](C)[c-]n1C,32.8 ± 0.6
C#CC1=[C-][NH+](C)[C]N1C,105.2 ± 0.7

isomer,energy
N/C(Cl)=N/C(=O)Br,0.0
N/C(Br)=N/C(=O)Cl,0.3 ± 0.5
NC(=O)/N=C(/Cl)Br,2.5 ± 0.5
NC(Cl)(Br)N=C=O,6.3 ± 0.5

isomer,energy
COC(=O)CC(C)C,0.0
COCC(=O)C(C)C,24.1 ± 0.3
CO[C@H]1O[C@H]1C(C)C,41.1 ± 0.3

isomer,energy
O=C[C@H]1C(=S)OC[C@@H]1Cl,0.0
O/C=C1/C(=S)OCC1Cl,1.6 ± 0.7
O=CC1=C(S)OCC1Cl,1.7 ± 0.6
O=C[C@@H](C=S)[C@@H](Cl)C=O,17.1 ± 0.6
O=CC(=C=S)C(Cl)CO,17.7 ± 0.6

isomer,energy
C[C@H]1OC[C@H](C(F)=S)O1,0.0
C=C(OC(C)O)C(F)=S,5.0 ± 0.6
CC1OC/C(=C(/F)S)O1,6.0 ± 0.6

isomer,energy
C[C@H]1CC=C(Cl)[C@H]2C[C@@]12N,0.0
C=C/C(Cl)=C/C/C(N)=C\C,8.7 ± 0.7
C[C@H]1CC=C(Cl)[C@@H]2C[C@@]12N,34.1 ± 0.7

isomer,energy
CCC(N)/C=N\O,0.0
CCC(C)(N)N=O,6.9 ± 0.5
CCC(N)CN=O,14.8 ± 0.5